Computed reactions, easiest found (electronic energies, gas phase; products apart, ions in contact; closed-shell steps only; machine-learned potential)

{"reactant": "CC(OCN)C1=CCCOC1", "reactions_ev": [{"product": "C=CC(=C)C(C)OCN.C=O", "barrier": 2.48, "reaction_energy": 1.41, "error": 0.03, "type": "retro-[4+2] cycloaddition"}, {"product": "C[C@@H]1OCN[C@]12CCCOC2", "barrier": 2.7, "reaction_energy": -0.48, "error": 0.03}, {"product": "C=C(CCC=O)C(C)OCN", "barrier": 3.26, "reaction_energy": 0.07, "error": 0.03}, {"product": "C=C/C=C(\\CO)C(C)OCN", "barrier": 3.31, "reaction_energy": 0.5, "error": 0.03}, {"product": "CC(O)C1=C(CN)CCOC1", "barrier": 3.77, "reaction_energy": -0.12, "error": 0.03}]}

{"reactant": "CC[C@@](C)(CP)[C@H]1N=C1C", "reactions_ev": [{"product": "CC[C@@]1(C)CP[C@]2(C)N[C@H]12", "barrier": 1.77, "reaction_energy": -1.15, "error": 0.03}, {"product": "C[C]/N=C\\C(C)(CC)CP", "barrier": 2.46, "reaction_energy": 0.61, "error": 0.03, "type": "ring opening"}, {"product": "CC[C@@](C)(CP)[C@H](C)C#N", "barrier": 2.65, "reaction_energy": -1.53, "error": 0.09}, {"product": "CC/C(C)=C/P.CC1=CN1", "barrier": 3.02, "reaction_energy": 2.58, "error": 0.03}, {"product": "C[C@@]1(CP)CC[C@]2(C)N[C@H]12", "barrier": 3.58, "reaction_energy": -0.98, "error": 0.03}]}

{"reactant": "C[C@@H]1CC(=C=O)[C@@]1(N)OCN", "reactions_ev": [{"product": "C=N.C[C@@H]1CC(=C=O)[C@@]1(N)O", "barrier": 2.28, "reaction_energy": 0.71, "error": 0.03}, {"product": "C=CC.NCOC(N)=C=C=O", "barrier": 2.94, "reaction_energy": 0.58, "error": 0.04, "type": "retro-[2+2] cycloaddition"}, {"product": "CCCC(=C=O)C(=N)OCN", "barrier": 3.96, "reaction_energy": -0.85, "error": 0.03}]}

{"reactant": "C=C(C)C(F)(C=O)CSN", "reactions_ev": [{"product": "C=C(C)[C@@]1(F)CSN[C@H]1O", "barrier": 1.66, "reaction_energy": -0.33, "error": 0.03}, {"product": "C=C(C)[C@@]1(F)CSN[C@@H]1O", "barrier": 2.18, "reaction_energy": -0.34, "error": 0.03}, {"product": "C=C(C)/C(C=O)=C/SN.F", "barrier": 2.63, "reaction_energy": 0.32, "error": 0.03, "type": "loss of hydrogen fluoride"}, {"product": "C#CC.NSC/C(F)=C\\O", "barrier": 3.12, "reaction_energy": 1.9, "error": 0.03}, {"product": "C=C1COCC1(F)CSN", "barrier": 3.39, "reaction_energy": 0.13, "error": 0.09}, {"product": "C=C(C)C(C)(F)C=O.N=S", "barrier": 4.76, "reaction_energy": 1.59, "error": 0.09}]}

{"reactant": "CC[C@@]1(C)C[C@H]2CO[C@]1(C)C2", "reactions_ev": [{"product": "C=C1C[C@H](CO)C[C@]1(C)CC", "barrier": 2.96, "reaction_energy": 0.41, "error": 0.02}, {"product": "CC[C@@H](C)C[C@@H]1C=C(C)OC1", "barrier": 4.81, "reaction_energy": 0.45, "error": 0.02}]}

{"reactant": "CCO[C@@H](C)[C@@H](C)N", "reactions_ev": [{"product": "C=CC(C)N.CCO", "barrier": 3.03, "reaction_energy": 0.84, "error": 0.02, "type": "loss of ethanol"}, {"product": "C=CC(C)OCC.N", "barrier": 3.14, "reaction_energy": 0.74, "error": 0.03, "type": "loss of ammonia"}, {"product": "C/C=C(/C)N.CCO", "barrier": 3.21, "reaction_energy": 0.52, "error": 0.02, "type": "loss of ethanol"}, {"product": "CCO[C-](C)C(C)[NH3+]", "barrier": 3.21, "reaction_energy": 3.01, "error": 0.02, "type": "[1,3] hydrogen shift"}, {"product": "CCN[C@H](C)[C@H](C)O", "barrier": 3.55, "reaction_energy": -0.19, "error": 0.03}, {"product": "C.CCOC(C)C=N", "barrier": 3.71, "reaction_energy": 0.71, "error": 0.09, "type": "loss of methane"}, {"product": "CC=O.CCC(C)N", "barrier": 3.9, "reaction_energy": 0.27, "error": 0.09, "type": "loss of acetaldehyde"}, {"product": "CC=N.CCOCC", "barrier": 4.61, "reaction_energy": 0.87, "error": 0.02}]}

{"reactant": "CN1C(Br)CCC1(C)C", "reactions_ev": [{"product": "Br.C=C(C)CC/C=N/C", "barrier": 2.19, "reaction_energy": 1.56, "error": 0.03, "type": "loss of hydrogen bromide"}, {"product": "C[NH+]1C=CCC1(C)C.[Br-]", "barrier": 3.38, "reaction_energy": 1.29, "error": 0.03, "type": "loss of bromide"}, {"product": "C=NC(Br)CCC(C)C", "barrier": 3.73, "reaction_energy": 0.78, "error": 0.09}, {"product": "C=C(C)N(C)C(Br)CC", "barrier": 4.93, "reaction_energy": 0.82, "error": 0.03}]}

{"reactant": "C=CC(N)=C1CC1", "reactions_ev": [{"product": "C=C1CCC=C1N", "barrier": 1.7, "reaction_energy": -1.56, "error": 0.09, "type": "[1,5] shift of a group"}, {"product": "C/C=C(/N)C1=CC1", "barrier": 2.23, "reaction_energy": 0.61, "error": 0.02, "type": "[1,5] hydrogen shift"}, {"product": "CC1C(=N)C12CC2", "barrier": 2.99, "reaction_energy": 0.66, "error": 0.09}, {"product": "C/C=C(\\N)C1=CC1", "barrier": 3.54, "reaction_energy": 0.53, "error": 0.02, "type": "[1,5] hydrogen shift"}, {"product": "C=CC(=N)C1=CC1.[H][H]", "barrier": 3.57, "reaction_energy": 2.18, "error": 0.02, "type": "loss of hydrogen"}]}

{"reactant": "C#CO/C=C/C(=O)Cl", "reactions_ev": [{"product": "C#COC1C=C(Cl)O1", "barrier": 2.17, "reaction_energy": 1.51, "error": 0.02, "type": "ring closure (ring of 4)"}, {"product": "C#CC(=O)Cl.C=C=O", "barrier": 2.19, "reaction_energy": 0.16, "error": 0.02, "type": "loss of ketene"}, {"product": "C#COC=C=C=O.Cl", "barrier": 2.24, "reaction_energy": 1.63, "error": 0.02, "type": "loss of hydrogen chloride"}, {"product": "C=[C-][O+]=C=CC(=O)Cl", "barrier": 3.1, "reaction_energy": 2.4, "error": 0.03, "type": "[1,4] hydrogen shift"}]}

{"reactant": "CC(CS)(N=O)C(F)=C=O", "reactions_ev": [{"product": "CC1(C(F)=C=O)CS[NH+]1[O-]", "barrier": 1.32, "reaction_energy": 0.67, "error": 0.09}, {"product": "CC1(N=O)CSC(O)=C1F", "barrier": 1.61, "reaction_energy": -0.97, "error": 0.03}]}

{"reactant": "C=C[C@@H](S)[C@@H](C)F", "reactions_ev": [{"product": "C[C@@H]1S[C@H]1[C@@H](C)F", "barrier": 2.38, "reaction_energy": -0.26, "error": 0.02}, {"product": "CC(F)/C=C/CS", "barrier": 2.58, "reaction_energy": 0.03, "error": 0.09, "type": "[1,3] shift of a group"}, {"product": "C=C/C(S)=C\\C.F", "barrier": 2.7, "reaction_energy": 0.46, "error": 0.02, "type": "loss of hydrogen fluoride"}, {"product": "C/C=C/S.C=CF", "barrier": 2.77, "reaction_energy": 1.15, "error": 0.02}, {"product": "C=CC=S.CCF", "barrier": 3.88, "reaction_energy": 0.91, "error": 0.02}]}

{"reactant": "CCC1(O)N=C1O", "reactions_ev": [{"product": "CCC(=O)C(=N)O", "barrier": 0.89, "reaction_energy": -1.66, "error": 0.02}, {"product": "CCC(=O)C#N.O", "barrier": 1.05, "reaction_energy": -0.96, "error": 0.02, "type": "loss of water"}, {"product": "CC/C(O)=N\\[C]O", "barrier": 1.09, "reaction_energy": 0.23, "error": 0.02, "type": "ring opening"}, {"product": "C/C=C(/O)C(=N)O", "barrier": 1.84, "reaction_energy": -1.12, "error": 0.02}, {"product": "CCC1=NC1(O)O", "barrier": 2.6, "reaction_energy": -0.03, "error": 0.02, "type": "[1,3] shift of a group"}]}